Computed reactant, transition state and product (gas phase, electronic energies; ±2 kJ/mol)

CC(=O)O/C=C\C=N → CC(=O)OC1C=CN1 (ring closure (ring of 4))

15
reactant, positions in Å
C 0.2 -0.6 1.0
C -0.1 0.3 2.0
C -0.5 1.7 1.8
N -0.6 2.3 0.7
O 0.1 -0.3 -0.3
C 0.4 -1.3 -1.2
C 0.2 -0.8 -2.6
O 0.8 -2.4 -0.9
H 0.5 -1.6 1.2
H -0.0 -0.1 3.0
H -0.7 2.2 2.8
H -0.9 3.2 0.9
H 0.7 0.2 -2.7
H 0.6 -1.5 -3.3
H -0.9 -0.7 -2.8

15
transition state, 215 kJ/mol above the reactant
C 0.3 -0.4 1.0
C -0.4 0.1 2.2
C -0.3 1.4 2.0
N 0.7 1.6 1.1
O -0.3 -0.3 -0.2
C 0.3 -0.8 -1.3
C -0.5 -0.7 -2.5
O 1.4 -1.3 -1.2
H 1.0 -1.2 1.0
H -0.6 -0.5 3.0
H -0.8 2.2 2.5
H 0.6 2.4 0.5
H -0.2 0.3 -3.0
H -0.2 -1.5 -3.2
H -1.5 -0.6 -2.3

15
product, +73 kJ/mol relative to the reactant
C 0.3 0.0 0.9
C -0.6 0.2 2.1
C -0.2 1.4 2.2
N 0.8 1.5 1.2
O -0.3 -0.1 -0.3
C 0.3 -0.8 -1.3
C -0.5 -0.9 -2.5
O 1.5 -1.2 -1.2
H 1.2 -0.6 1.0
H -1.1 -0.5 2.7
H -0.3 2.2 2.9
H 0.5 2.1 0.4
H -0.3 0.1 -3.1
H -0.2 -1.7 -3.1
H -1.5 -0.9 -2.3

Bond lengths, start to saddle to product (Å; atoms in order): C1–N4 3.00, 2.06, 1.50